Ring closure (ring of 4), calculated barrier (electronic energies, gas phase; closed-shell steps only; machine-learned potential, ±0.6 kcal/mol)

barrier in kcal/mol
- C=C(OCC)/C(C)=C(/C)OC → CCOC1=C(C)C(C)(OC)C1: 46.9
- C=NC/C(=N\C(=C)C)C(C)=S → C=NCC1(C(C)=S)CC(C)=N1: 38.0
- C=C(S)C(=C)C(=O)CS → O=C(CS)C1=C(S)CC1: 35.2
- C=NC(=C)C(=C)Br → C=NC1=C(Br)CC1: 41.4
- C=NC(=C)C(=C)Br → C=C(Br)C1=NCC1: 38.5
- CC(C)=C=C(C)/N=C\F → CC1=NC(F)C1=C(C)C: 41.0
- CC(C)/C=C(/N)C=C=O → CC(C)C1C(=O)C=C1N: 21.5
- C/C([SiH3])=C\C(=O)C(F)Cl → C[C@@]1([SiH3])C=C([C@H](F)Cl)O1: 55.2
- N=NC(=S)C(P)Br → PC(Br)C1=NNS1: 31.2
- C=C(C)C(=O)C(C)(C)Br → CC1=C(C(C)(C)Br)OC1: 52.8
- CB1OCCC=C1C(=O)Cl → CB1OCCC2OC(Cl)=C12: 53.2
- C=C(C=O)C(S)CF → FCC(S)C1=COC1: 55.7